Loss of hydrogen cyanide, calculated barrier (gas phase, no zero-point energy; closed-shell steps only; machine-learned potential, ±3 kJ/mol)

barrier in kJ/mol
C=NOC(=O)COC(F)(F)F | C#N.O=C(O)COC(F)(F)F | 144
C=NOC(=O)CC#N | C#N.N#CCC(=O)O | 144
C=NOC(=O)CS(C)=O | C#N.CS(=O)CC(=O)O | 148
C=NN(F)C(=C)C(C)C | C#N.C/C(=N/F)C(C)C | 149
C=NOC(=O)CCOC | C#N.COCCC(=O)O | 150
CC(=O)O/N=C/B(O)O | C#N.CC(=O)OB(O)O | 233